Lowest calculated barriers found (gas phase, no zero-point energy; products apart; closed-shell steps only)

# CNN(C)/C(F)=C(/C)N

| product | barrier (kcal/mol) | reaction energy (kcal/mol) | kind |
|---|---|---|---|
| C/N=C(\F)C(C)N.C=N | 33 ± 1 | -10 ± 1 |  |
| C=N.CN/C(F)=C(/C)N | 77 ± 1 | -2 ± 1 |  |

# C[C@@H](N)[C@@](N)(O)C(C)(C)C

| product | barrier (kcal/mol) | reaction energy (kcal/mol) | kind |
|---|---|---|---|
| CC(N)C(=O)C(C)(C)C.N | 41 ± 1 | 4 ± 1 | loss of ammonia |
| CC(C)(C)C(N)=O.CCN | 75 ± 1 | -3 ± 1 |  |
| CC(C)C.CC(N)C(N)=O | 78 ± 1 | -7 ± 1 |  |
| CC(C)C.CC(N)C(=N)O | 100 ± 1 | 5 ± 1 |  |

# CS[C@@]1(C)CC[C@H]1F

| product | barrier (kcal/mol) | reaction energy (kcal/mol) | kind |
|---|---|---|---|
| C=C(C)SC.C=CF | 73 ± 2 | 22 ± 1 | retro-[2+2] cycloaddition |
| CC/C(F)=C(/C)SC | 79 ± 2 | -5 ± 1 |  |

# CC1(N)CSSC1

| product | barrier (kcal/mol) | reaction energy (kcal/mol) | kind |
|---|---|---|---|
| CCC1(N)CS1=S | 71 ± 1 | 22 ± 1 |  |
| C=C1CSSC1.N | 78 ± 1 | 18 ± 1 | loss of ammonia |

# C/C=C1\OC(=N)CC1C

| product | barrier (kcal/mol) | reaction energy (kcal/mol) | kind |
|---|---|---|---|
| C/C=C(\O)C(C)CC#N | 66 ± 1 | 3 ± 1 |  |
| C=C[C@@]12O[C@]1(N)C[C@H]2C | 68 ± 1 | 41 ± 1 |  |
| CCC(=O)C(C)C=C=N | 86 ± 1 | 20 ± 1 |  |
| CC=C=C(C)CC(=N)O | 93 ± 1 | 21 ± 1 |  |
| C/C=C(\OC#N)C(C)C | 104 ± 1 | 23 ± 1 |  |

# CC/C(=C\O)C(C)(C)SC

| product | barrier (kcal/mol) | reaction energy (kcal/mol) | kind |
|---|---|---|---|
| C=S.CCC(CO)=C(C)C | 46 ± 1 | 31 ± 1 |  |
| C=C(C)/C(=C/O)CC.CS | 62 ± 2 | 20 ± 1 | loss of methanethiol |
| C.C=C(C=O)C(C)(C)SC | 66 ± 1 | 12 ± 1 | loss of methane |
| CCC(C=O)C(C)(C)SC | 69 ± 1 | -4 ± 1 | [1,3] hydrogen shift |
| CC[C@@H]1[C@@H](O)CSC1(C)C | 92 ± 1 | -16 ± 1 |  |

# C/C(S)=C(/N)CP

| product | barrier (kcal/mol) | reaction energy (kcal/mol) | kind |
|---|---|---|---|
| C[C@@H](S)[C@@]1(N)CP1 | 47 ± 1 | 2 ± 1 |  |
| C=C(N)C(C)(P)S | 56 ± 1 | 4 ± 1 | [1,3] shift of a group |
| C.NC(=C=S)CP | 104 ± 1 | 29 ± 1 | loss of methane |

# CC1=CCC(C)=NC1P

| product | barrier (kcal/mol) | reaction energy (kcal/mol) | kind |
|---|---|---|---|
| CC1=CCC(C)=[NH+][C-]1P | 65 ± 1 | 23 ± 1 | [1,2] hydrogen shift |
| C[C@@H]1C(P)=N[C@]2(C)C[C@H]12 | 66 ± 1 | 12 ± 1 |  |
| C=C1[C@@H](P)N[C@@]2(C)C[C@@H]12 | 85 ± 1 | 24 ± 1 |  |